Computed reactions, easiest found (gas phase, no zero-point energy; reactants and products apart)

From C[C@H](SCC(=N)N)[C@@](C)(O)F
* CC(=O)C(C)SCC(=N)N.F, reaction energy 11 ± 1 kcal/mol, barrier 49 ± 1 kcal/mol  (loss of hydrogen fluoride)
* C=C(N)N.CC(=S)C(C)(O)F, reaction energy 30 ± 1 kcal/mol, barrier 50 ± 1 kcal/mol
* C[C@H](SC=C(N)N)[C@@](C)(O)F, reaction energy 7 ± 1 kcal/mol, barrier 61 ± 1 kcal/mol  ([1,3] hydrogen shift)
* C/C(F)=C(/C)SCC(=N)N.O, reaction energy 22 ± 1 kcal/mol, barrier 78 ± 1 kcal/mol  (loss of water)
* C[C@H](S/C=C(\[NH-])[NH3+])[C@@](C)(O)F, reaction energy 46 ± 1 kcal/mol, barrier 78 ± 1 kcal/mol  ([1,3] hydrogen shift)
* C=C(F)C(C)SCC(=N)N.O, reaction energy 29 ± 1 kcal/mol, barrier 80 ± 1 kcal/mol  (loss of water)
* C.CC(SCC(=N)N)C(=O)F, reaction energy 10 ± 1 kcal/mol, barrier 89 ± 1 kcal/mol  (loss of methane)

From C=C(CN)N=N.N#C[C@]12N[C@H]1S2
* N#C[C@@]12S[C@@H]1N2C/C(CN)=N\N, reaction energy -25 ± 1 kcal/mol, barrier 26 ± 1 kcal/mol  (addition)
* C=C(CN)/N=N\SC1(C#N)CN1, reaction energy -42 ± 1 kcal/mol, barrier 30 ± 2 kcal/mol
* N=N/C(=C/N)C/N=C/[C@]12N[C@H]1S2, reaction energy -22 ± 1 kcal/mol, barrier 34 ± 1 kcal/mol  (addition)

From C/C=C1\OC1(CCC)O[SiH3]
* C/C=C(\O[SiH3])C(=O)CCC, reaction energy -31 ± 1 kcal/mol, barrier 15 ± 1 kcal/mol
* C/C=C(/O[SiH3])C(=O)CCC, reaction energy -26 ± 1 kcal/mol, barrier 59 ± 1 kcal/mol
* C/C=C(/CCC)C(=O)O[SiH3], reaction energy -42 ± 1 kcal/mol, barrier 66 ± 1 kcal/mol